Computed reactant, transition state and product (electronic energies, gas phase; from a machine-learned potential, ±0.5 kcal/mol)

[SiH3]C/C=C\Br → C=CC([SiH3])Br ([1,3] shift of a group)

Start (Å)
C 0.441 1.728 -0.795
C 0.918 0.596 -0.283
C 0.284 -0.751 -0.349
Si -0.791 -1.053 1.166
Br -1.171 1.814 -1.771
H 0.931 2.682 -0.701
H 1.849 0.685 0.266
H 1.048 -1.527 -0.392
H -0.340 -0.842 -1.240
H 0.038 -0.944 2.382
H -1.866 -0.047 1.225
H -1.379 -2.406 1.110

Saddle point (Å), 50 kcal/mol above the start
C 0.171 1.398 -0.155
C 0.812 0.159 -0.336
C 0.305 -0.953 -1.015
Si -0.519 -0.419 1.104
Br -1.148 1.961 -1.379
H 0.638 2.194 0.399
H 1.745 0.042 0.214
H 0.836 -1.889 -0.970
H -0.512 -0.841 -1.713
H -0.219 0.326 2.353
H -1.874 -0.223 0.590
H -0.277 -1.821 1.527

Product (Å), 2 kcal/mol from the start
C 0.130 0.762 0.201
C 0.866 -0.286 -0.564
C 0.612 -0.732 -1.793
Si -0.832 0.019 1.647
Br -1.163 1.756 -0.873
H 0.824 1.519 0.568
H 1.675 -0.734 0.005
H 1.207 -1.528 -2.215
H -0.179 -0.310 -2.395
H -1.426 1.094 2.458
H -1.872 -0.871 1.109
H 0.120 -0.758 2.471

Bond lengths, start to saddle to product (Å; atoms in order): C3–Si4 1.88, 2.34, 3.81; C1–Si4 3.62, 2.32, 1.89


C/C(=N\PN)C(O)OCF → C=C([N-]P[NH3+])C(O)OCF ([1,5] hydrogen shift)

Start (Å)
C 0.834 0.416 1.191
C 0.281 -0.580 0.206
N -0.825 -1.198 0.284
P -1.936 -1.195 1.583
N -2.240 0.368 2.149
C 1.141 -0.886 -1.007
O 2.365 -1.440 -0.672
O 1.409 0.303 -1.751
C 0.312 0.857 -2.362
F -0.397 1.657 -1.476
H 0.226 1.318 1.191
H 1.851 0.712 0.935
H 0.830 -0.004 2.197
H -3.057 -1.271 0.741
H -1.723 0.664 2.958
H -2.401 1.123 1.501
H 0.618 -1.610 -1.631
H 2.858 -0.798 -0.152
H -0.383 0.098 -2.721
H 0.669 1.502 -3.160

Saddle point (Å), 40 kcal/mol above the start
C 1.042 0.005 1.329
C 0.480 -0.770 0.291
N -0.707 -1.345 0.282
P -1.692 -1.049 1.599
N -1.493 0.764 1.599
C 1.187 -0.813 -1.052
O 2.512 -1.176 -0.961
O 1.139 0.484 -1.678
C -0.083 0.854 -2.145
F -0.847 1.490 -1.149
H -0.303 0.776 1.483
H 1.983 0.511 1.151
H 0.899 -0.353 2.345
H -2.923 -1.008 0.907
H -1.779 1.238 2.444
H -1.871 1.212 0.772
H 0.674 -1.524 -1.700
H 2.844 -0.861 -0.115
H -0.682 0.003 -2.474
H 0.057 1.597 -2.924

Product (Å), 32 kcal/mol from the start
C 1.497 -0.592 1.321
C 0.701 -0.852 0.269
N -0.686 -0.988 0.232
P -1.518 -0.945 1.592
N -1.820 1.146 1.672
C 1.266 -0.934 -1.135
O 2.614 -1.206 -1.227
O 1.081 0.319 -1.836
C -0.185 0.785 -2.012
F -0.549 1.670 -0.971
H -1.230 1.585 2.367
H 2.569 -0.545 1.216
H 1.095 -0.471 2.318
H -2.825 -1.008 1.044
H -2.774 1.455 1.810
H -1.497 1.426 0.745
H 0.741 -1.717 -1.682
H 3.087 -0.485 -0.803
H -0.932 -0.003 -2.004
H -0.200 1.396 -2.910

Bond lengths, start to saddle to product (Å; atoms in order): C1–H11 1.09, 1.56, 3.64; N5–H11 2.81, 1.20, 1.01